Computed reactions, easiest found (gas phase, no zero-point energy; reactants and products apart)

Reactions of BCC(=O)C(=C)/N=N/S

| product | barrier (kcal/mol) | reaction energy (kcal/mol) |
|---|---|---|
| BCC(=O)C1=NN(S)C1 | 33.2 ± 0.6 | 5.2 ± 0.6 |

* * *

Reactions of CCCCOP.CNC1=C(N)C1

| product | barrier (kcal/mol) | reaction energy (kcal/mol) |
|---|---|---|
| CCCCOP[C@@]1(N)C[C@@H]1NC | 23.1 ± 0.8 | -48.7 ± 0.8 |

* * *

Reactions of C=C/C=C(/C(=O)C1CCC1)[N+](=O)[O-]

| product | barrier (kcal/mol) | reaction energy (kcal/mol) |
|---|---|---|
| O=C(C1=[N+]([O-])OCC=C1)C1CCC1 | 33.5 ± 0.9 | -0.3 ± 0.9 |
| C=C=C/C(C(=O)C1CCC1)=[N+](/[O-])O | 46.4 ± 0.9 | 23.2 ± 0.9 |
| C=CC=C=[N+]([O-])OC(=O)C1CCC1 | 54.8 ± 0.9 | 32.8 ± 0.9 |
| C=C/C=C(\ON=O)C(=O)C1CCC1 | 55.5 ± 0.9 | -2.3 ± 0.9 |
| C=C/C=C(/C([O-])=C1CCC1)[N+](=O)O | 60.8 ± 2.4 | 44.9 ± 2.2 |

* * *

Reactions of C[SiH2][C@@](O)(C=O)[C@H](O)CN

| product | barrier (kcal/mol) | reaction energy (kcal/mol) |
|---|---|---|
| C[SiH2][C@]1(O)[C@H](O)CN[C@H]1O | 31.5 ± 0.7 | -1.4 ± 0.7 |
| C[SiH2]C(=O)C(O)CN.[C-]#[O+].[H][H] | 68.3 ± 0.7 | 29.5 ± 0.7 |
| C[SiH2]C(O)(C=O)[C-](O)C[NH3+] | 68.8 ± 0.7 | 64.1 ± 0.7 |
| C[SiH2]C(O)(C=O)/C=C\N.O | 72.8 ± 0.7 | 9.6 ± 0.7 |
| C[SiH2]/C(C=O)=C(\O)CN.O | 73.7 ± 0.7 | -0.2 ± 0.7 |
| C[SiH2]C(=O)C=O.NCCO | 87.4 ± 0.7 | 25.5 ± 0.7 |

* * *

Reactions of NC1=C(O)OCC1(O)F

| product | barrier (kcal/mol) | reaction energy (kcal/mol) |
|---|---|---|
| F.NC1=C(O)OCC1=O | 24.3 ± 0.6 | -2.9 ± 0.6 |
| NC1=C(O)COC1(O)F | 36.2 ± 0.6 | -5.9 ± 0.6 |
| N[C@@]1(C(=O)O)C[C@]1(O)F | 47.9 ± 2.1 | -2.8 ± 0.6 |
| N/C(C(=O)O)=C(\O)CF | 53.2 ± 0.6 | -13.7 ± 0.6 |
| N/C(C(=O)O)=C(\F)CO | 66.5 ± 0.6 | -8.7 ± 0.6 |

* * *

Reactions of C=NC[C@@H](C)O[C@@](C)(O)CC

| product | barrier (kcal/mol) | reaction energy (kcal/mol) |
|---|---|---|
| C=NCC(C)O.CCC(C)=O | 45.5 ± 0.8 | 8.6 ± 0.8 |
| C=COC(C)(O)CC.C=NC | 62.0 ± 0.8 | 26.2 ± 0.8 |
| C=C(O)CC.C=NCC(C)O | 64.6 ± 0.8 | 20.3 ± 0.8 |
| C=CCN=C.CCC(C)(O)O | 72.1 ± 0.8 | 19.1 ± 0.8 |
| C.C=NCC(C)OC(=O)CC | 79.1 ± 0.8 | -4.0 ± 0.8 |
| C=NCC(C)OC(C)=O.CC | 83.4 ± 0.8 | -1.9 ± 0.8 |
| C=C.C=NCCC.CC(=O)O | 101.0 ± 0.8 | 18.9 ± 0.8 |